Computed reactions, easiest found (gas phase, no zero-point energy; relative to separate molecules)

product, reaction energy, barrier (kcal/mol)

Start: c1ccc(C2CO2)nc1
O=CCc1ccccn1	-21.5 ± 0.6	55.0 ± 2.1
CC(=O)c1ccccn1	-29.4 ± 0.6	63.0 ± 2.1
C1=CC2C=NC1=COC2	62.2 ± 0.6	96.8 ± 0.7

Start: CC(=O)CC1=CCC1.[SiH4]
CC(CC1=CCC1)O[SiH3]	-38.3 ± 0.6	34.0 ± 0.6
CC(=O)C[C@H]1CC[C@@H]1[SiH3]	-32.8 ± 0.6	47.1 ± 0.6
C[C@H](O)C[C@]12CC[C@H]1[SiH2]2	-6.7 ± 0.6	57.7 ± 0.6